Calculated relative energies of isomers, kcal/mol (electronic energies, gas phase; best shapes found)

C=C1OC(Br)C=C1C=S < C=C1OC(Br)CC1=C=S < C=C1OCC(Br)C1=C=S < C=C(Br)C(=C=S)CC=O < C=C=C(CC=O)C(=S)Br
0.0, 5.1 ± 0.6, 8.0 ± 0.6, 11.4 ± 0.6, 18.4 ± 0.6

CC1=NCOC1 < CC1C=NCO1 < CC1=COCN1 < C=NC(C)C=O < C=N/C(C)=C/O < C=[NH+]/C(C)=C/[O-]
0.0, 2.6 ± 0.4, 10.1 ± 0.4, 10.8 ± 0.4, 14.5 ± 0.4, 21.9 ± 0.5

N[C@@H](O)[C@@H]1CC=CC1=O < N=C[C@@H]1CC[C@H](O)C1=O < N[C@H]1O[C@H]2CC[C@@H]1C2=O < NC1=CCCC(C=O)O1 < N[C@@H]1C=CC[C@@H](C=O)O1 < N[C@H]1O[C@H]2CCC1=C2O
0.0, 10.6 ± 0.7, 11.1 ± 0.7, 13.9 ± 0.7, 19.2 ± 0.7, 90.2 ± 0.7

N=C(F)/C=C1\CS1 < FC1=[NH+]C=C([S-])C1 < F[C@]12CC(=S)[C@H]1N2 < N=C(F)CC1=CS1 < FC1(CC=S)C=N1 < C=C(S)C1N=C1F < FC1=[NH+][C-]=C(S)C1 < C=C([S-])C1[NH+]=C1F
0.0, 11.4 ± 0.5, 26.1 ± 0.5, 27.2 ± 0.5, 27.6 ± 0.5, 32.1 ± 0.5, 43.7 ± 0.5, 78.3 ± 2.1

CN1[C@H](Cl)[C@H]2CO[C@]1(C)O2 < C=C1O[C@H](CO)[C@@H](Cl)N1C < C=C1OC[C@@H](O)[C@@H](Cl)N1C < C=[O+][C-](C)N(C)C(Cl)C=O
0.0, 5.5 ± 0.7, 6.3 ± 0.7, 72.9 ± 0.7

C=C/C(=C/CO)CC=N < C=C=C(C)C(C=N)CO < C=C=C(CC=N)CCO < C=C=C1C[C@H](N)[C@H]1CO
0.0, 10.6 ± 0.6, 12.7 ± 0.6, 19.1 ± 0.6